Computed reactions and their energies (gas phase, electronic energies; ±0.03 eV)

reactant: CC1/C(=[N:1]\C)[O:2][NH:3]C2=[C:4](C)P21
product: C[C@@H]1C(=[O:2])[N:1](C)[C@@:4]2(C)C(=[NH:3])P12
bonds: broken O2–N3; formed N1–C4
reaction energy: -3.39 eV